Computed activation energies (electronic energies, gas phase; ±0.6 kcal/mol)

CC[C:1]1([NH2:2])CNC[O:3]1 → CC[C:1](CNC[OH:3])=[NH:2] (rearrangement): broken C1–O3, N2–H4; formed O3–H4; activation energy 50.4 kcal/mol

C[CH2:1][C:2]1(N)CNC[O:3]1 → C/[CH:1]=[C:2](\N)CNC[OH:3] (rearrangement): broken C1–H4, C2–O3; formed O3–H4; activation energy 54.9 kcal/mol

C[CH2:1][C:2]1(N)CNC[O:3]1 → C/[CH:1]=[C:2](/N)CNC[OH:3] (rearrangement): broken C1–H4, C2–O3; formed O3–H4; activation energy 58.2 kcal/mol

CC[C:1]1(N)[CH2:2]NC[O:3]1 → CC/[C:1](N)=[CH:2]\NC[OH:3] (rearrangement): broken C1–O3, C2–H4; formed O3–H4; activation energy 64.6 kcal/mol

C[CH2:1][C:2]1([NH2:3])CNCO1 → C/[CH:1]=[C:2]1\CNCO1.[NH3:3] (loss of ammonia): broken C1–H4, C2–N3; formed N3–H4; activation energy 79.8 kcal/mol

N[C:3]1([CH2:2][CH3:1])CNC[O:4]1 → N[C:3]1([CH3:1])CNC[O:4][CH2:2]1 (rearrangement): broken C1–C2, C3–O4; formed C1–C3, C2–O4; activation energy 96.7 kcal/mol

C=C(C([NH2:1])=[O:2])/C(C)=C/CC → C=C(C(=[NH:1])[OH:2])/C(C)=C/CC ([1,3] hydrogen shift): broken N1–H3; formed O2–H3; activation energy 46.5 kcal/mol

CC/C=C(\C)[C:2](C([NH2:3])=[O:4])=[CH2:1] → CC/C=C(\C)[C:2]1([CH3:1])C(=[NH:3])[O:4]1 (rearrangement): broken N3–H5; formed C1–H5, C2–O4; activation energy 67.0 kcal/mol

C=[C:1](/C(C)=C/CC)[C:2](=O)[NH2:3] → C=[CH:1]/C(C)=C/CC.O=[C:2]=[NH:3] (loss of isocyanic acid): broken C1–C2, N3–H4; formed C1–H4; activation energy 78.4 kcal/mol

C=C(C([NH2:1])=[O:2])/[C:3](C)=[CH:4]/CC → C=C1C(=[NH:1])[O:2][C@H:4](CC)[C@H:3]1C (rearrangement): broken N1–H5; formed O2–C4, C3–H5; activation energy 87.6 kcal/mol